Calculated reactions, lowest barriers found (electronic energies, gas phase; products in contact)

From Cc1ccc(CC(C)([O-])O)cc1
1. CC(=O)O.[CH2-]c1ccc(C)cc1; Ea = 19.2 ± 0.5 kcal/mol, reaction energy +16.9 ± 0.5 kcal/mol  (dissociation)
2. Cc1c[c-]c(CC(C)(O)O)cc1; Ea = 20.2 ± 0.5 kcal/mol, reaction energy +19.7 ± 0.5 kcal/mol  ([1,5] hydrogen shift)
3. Cc1ccc([CH-]C(C)(O)O)cc1; Ea = 41.9 ± 0.5 kcal/mol, reaction energy +16.7 ± 0.5 kcal/mol  ([1,3] hydrogen shift)
4. [CH2-]C(O)(O)Cc1ccc(C)cc1; Ea = 48.5 ± 0.5 kcal/mol, reaction energy +32.1 ± 0.5 kcal/mol  ([1,3] hydrogen shift)
5. [CH2-]C(C)(O)Oc1ccc(C)cc1; Ea = 58.1 ± 0.5 kcal/mol, reaction energy +44.8 ± 0.5 kcal/mol  ([1,3] shift of a group)

From CC([O-])(O)Cc1ccc(N)cc1
1. CC(=O)Cc1ccc(N)cc1.[OH-]; Ea = 17.4 ± 0.8 kcal/mol, reaction energy +11.6 ± 0.8 kcal/mol  (dissociation)
2. CC(O)(O)[CH-]c1ccc(N)cc1; Ea = 41.1 ± 0.8 kcal/mol, reaction energy +18.4 ± 0.8 kcal/mol  ([1,3] hydrogen shift)
3. CC1(O)C[C-]2C=CC(N)(C=C2)O1; Ea = 69.1 ± 1.1 kcal/mol, reaction energy +67.2 ± 1.1 kcal/mol  (ring closure (ring of 7))
4. CC(O)(O)Cc1c[c-]c(N)cc1; Ea = 71.0 ± 0.9 kcal/mol, reaction energy +24.9 ± 0.9 kcal/mol  (hydrogen shift)

From CC([O-])(O)CO
1. CC(O)(O)C[O-]; Ea = 5.8 ± 0.2 kcal/mol, reaction energy +3.2 ± 0.2 kcal/mol  ([1,4] hydrogen shift)
2. [CH2-]C(O)(O)CO; Ea = 49.4 ± 0.3 kcal/mol, reaction energy +35.7 ± 0.3 kcal/mol  ([1,3] hydrogen shift)
3. CC(O)(O)[CH-]O; Ea = 53.8 ± 0.2 kcal/mol, reaction energy +41.0 ± 0.2 kcal/mol  ([1,3] hydrogen shift)

From CC([O-])(O)Cc1ccc(Cl)cc1
1. CC(=O)O.[CH2-]c1ccc(Cl)cc1; Ea = 15.9 ± 0.9 kcal/mol, reaction energy +10.3 ± 0.9 kcal/mol  (dissociation)
2. CC(O)(O)Cc1[c-]cc(Cl)cc1; Ea = 17.4 ± 0.8 kcal/mol, reaction energy +16.4 ± 0.8 kcal/mol  ([1,5] hydrogen shift)
3. CC(O)(O)[CH-]c1ccc(Cl)cc1; Ea = 38.6 ± 0.8 kcal/mol, reaction energy +13.2 ± 0.8 kcal/mol  ([1,3] hydrogen shift)
4. [CH2-]C(O)(O)Cc1ccc(Cl)cc1; Ea = 48.2 ± 0.8 kcal/mol, reaction energy +33.0 ± 0.8 kcal/mol  ([1,3] hydrogen shift)

From CC([O-])(O)Cc1ccncc1
1. C=C1C=C[N-]C=C1.CC(=O)O; Ea = 12.5 ± 0.8 kcal/mol, reaction energy +4.1 ± 0.8 kcal/mol  (dissociation)
2. CC(O)(O)CC1=C=C[N-]C=C1; Ea = 19.0 ± 0.8 kcal/mol, reaction energy +17.9 ± 0.8 kcal/mol  ([1,5] hydrogen shift)
3. [CH2-]C(O)(O)Cc1ccncc1; Ea = 48.2 ± 0.8 kcal/mol, reaction energy +32.6 ± 0.8 kcal/mol  ([1,3] hydrogen shift)

From C#CCCC(C)([O-])O
1. [CH-]=C=CCC(C)(O)O; Ea = 17.4 ± 0.3 kcal/mol, reaction energy +9.9 ± 0.3 kcal/mol  ([1,4] hydrogen shift)
2. [CH-]=C1CCC(C)(O)O1; Ea = 18.1 ± 0.3 kcal/mol, reaction energy +14.8 ± 0.4 kcal/mol  (ring closure (ring of 5))
3. CC1(O)CC[C-]=CO1; Ea = 20.5 ± 0.4 kcal/mol, reaction energy +10.8 ± 0.4 kcal/mol  (ring closure (ring of 6))
4. C#CCC.CC(=O)[O-]; Ea = 37.9 ± 0.3 kcal/mol, reaction energy -22.6 ± 0.3 kcal/mol
5. C.C#CCCC(=O)[O-]; Ea = 38.1 ± 0.3 kcal/mol, reaction energy -23.2 ± 0.3 kcal/mol  (loss of methane)
6. C#CCCC([CH2-])(O)O; Ea = 47.2 ± 0.3 kcal/mol, reaction energy +31.4 ± 0.3 kcal/mol  ([1,3] hydrogen shift)
7. C#CC[CH-]C(C)(O)O; Ea = 48.5 ± 0.3 kcal/mol, reaction energy +32.9 ± 0.4 kcal/mol  ([1,3] hydrogen shift)

From CC([O-])(O)CCC#N
1. CC(O)(O)C[CH-]C#N; Ea = 13.3 ± 0.6 kcal/mol, reaction energy +8.5 ± 0.6 kcal/mol  ([1,4] hydrogen shift)
2. C.N#CCCC(=O)[O-]; Ea = 42.5 ± 0.6 kcal/mol, reaction energy -22.4 ± 0.6 kcal/mol  (loss of methane)
3. CC1(O)CCO1.[C-]#N; Ea = 46.6 ± 0.6 kcal/mol, reaction energy +28.6 ± 0.6 kcal/mol  (loss of cyanide)
4. CC(O)(O)[CH-]CC#N; Ea = 47.3 ± 0.6 kcal/mol, reaction energy +31.6 ± 0.6 kcal/mol  ([1,3] hydrogen shift)
5. [CH2-]C(O)(O)CCC#N; Ea = 48.9 ± 0.6 kcal/mol, reaction energy +32.5 ± 0.6 kcal/mol  ([1,3] hydrogen shift)
6. C=C.CC(=O)O.[C-]#N; Ea = 49.2 ± 0.6 kcal/mol, reaction energy +17.9 ± 0.6 kcal/mol

From CC([O-])(O)COC(F)(F)F
1. CC1(O)CO1.[O-]C(F)(F)F; Ea = 11.9 ± 0.7 kcal/mol, reaction energy -15.5 ± 0.7 kcal/mol
2. CC(O)(O)[CH-]OC(F)(F)F; Ea = 43.0 ± 0.7 kcal/mol, reaction energy +24.4 ± 0.7 kcal/mol  ([1,3] hydrogen shift)
3. C.O=C([O-])COC(F)(F)F; Ea = 43.7 ± 0.7 kcal/mol, reaction energy -21.9 ± 0.7 kcal/mol  (loss of methane)
4. [CH2-]C(O)(O)COC(F)(F)F; Ea = 48.2 ± 0.7 kcal/mol, reaction energy +33.5 ± 0.7 kcal/mol  ([1,3] hydrogen shift)
5. CC1([O-])COC(F)(F)O1.F; Ea = 51.8 ± 0.7 kcal/mol, reaction energy -32.7 ± 0.7 kcal/mol  (loss of hydrogen fluoride)